[1,3] hydrogen shift: 21 computed examples (gas phase, electronic energies; closed-shell steps only; from a machine-learned potential, ±3 kJ/mol)

(reaction energy, barrier; kJ/mol)
- CCCC(=S)C#CS → CC/C=C(/S)C#CS: +15, 243
- NC(Cl)=C=C=CCl → N=C(Cl)C=C=CCl: -64, 205
- CC1=CCOCN1CBr → C=C1[CH-]COC[NH+]1CBr: +288, 344
- CNC(C)/C(Br)=C/O → CN[C@@H](C)[C@@H](Br)C=O: -19, 279
- C[C@@H](C=S)[C@@H]1CNC[C@H]1O → C/C(=C/S)[C@@H]1CNC[C@H]1O: +2, 278
- CCC(=O)OC(C)CNC → C/C=C(/O)OC(C)CNC: +121, 316
- CS(=O)(=O)/C=C/CCl → CS(=O)(O)=C=CCCl: +225, 269
- CC/C(C)=C\OCC=N → CC/C(C)=C\O/C=C/N: +11, 282
- C/N=N/CC(C)(Br)C=N → CN/N=C/C(C)(Br)C=N: -4, 268
- CB(CCN)C(C)=O → C=C(O)B(C)CCN: +13, 263
- CS(=O)(=O)/C=C/CCl → C=S(=O)(O)/C=C/CCl: +195, 261
- CNC1=CCC(=C=O)C1(C)F → C/N=C1/CCC(=C=O)C1(C)F: +15, 307
- CCCC1=CN=C=NC1 → CCCc1cncnc1: -261, 248
- CCCC(=O)CC(C)S → CC/C=C(/O)CC(C)S: +50, 293
- CS/C(C)=C(/C=O)C(C)N → C=C([SH+]C)/C(=C/[O-])C(C)N: +240, 316
- CCC1=CC1(C=O)/N=C(/N)O → CCC1=CC1(C=O)NC(=N)O: +11, 187
- CC(F)(P)C/C=C(\O)F → CC(F)(P)CCC(=O)F: -88, 252
- C=CC(N)(C=S)CC → C=[C-]C([NH3+])(C=S)CC: +252, 271
- CC(=O)C1=C(O)[C@@]2(Cl)C[C@H]2S1 → C=C(O)C1=C(O)[C@@]2(Cl)C[C@H]2S1: +70, 314
- OCC/C(CO)=C(/Cl)NCF → OCCC(CO)/C(Cl)=N/CF: -24, 276
- N/N=C1/NNCS1 → NNC1=NNCS1: -6, 209